Calculated reactions, lowest barriers found (electronic energies, gas phase; products apart; closed-shell steps only; from a machine-learned potential)

CCC(=O)C1CNO1
1. C=N.CCC(=O)C=O; activation energy 36 ± 2 kcal/mol   energy change -27 ± 1 kcal/mol  (retro-[2+2] cycloaddition)
2. CC/C(O)=C1/CNO1; activation energy 70 ± 1 kcal/mol   energy change 12 ± 1 kcal/mol  ([1,3] hydrogen shift)
3. C/C=C(\O)C1CNO1; activation energy 76 ± 1 kcal/mol   energy change 7 ± 1 kcal/mol  ([1,3] hydrogen shift)


Br[C@]12C[C@H]1N2
1. C=CC(=N)Br; activation energy 25 ± 1 kcal/mol   energy change -51 ± 1 kcal/mol
2. C=C(Br)C=N; activation energy 34 ± 1 kcal/mol   energy change -46 ± 1 kcal/mol
3. Br.C1C2=NC12; activation energy 48 ± 1 kcal/mol   energy change 30 ± 1 kcal/mol  (loss of hydrogen bromide)


CCNCC(=N)C(C)N
1. C=C(N)C(C)N.CC=N; activation energy 59 ± 1 kcal/mol   energy change 13 ± 1 kcal/mol
2. CCN/C=C(/N)C(C)N; activation energy 67 ± 1 kcal/mol   energy change 4 ± 1 kcal/mol  ([1,3] hydrogen shift)
3. C=C.CC(N)C(=N)CN; activation energy 77 ± 1 kcal/mol   energy change 21 ± 1 kcal/mol  (loss of ethylene)
4. CCNC/C(N)=C(/C)N; activation energy 91 ± 1 kcal/mol   energy change 2 ± 1 kcal/mol  ([1,3] hydrogen shift)
5. CC(N)C#N.CCNC; activation energy 101 ± 1 kcal/mol   energy change 9 ± 1 kcal/mol


C[SiH2]CCC#CS
1. C[SiH2]CCC=C=S; activation energy 45 ± 1 kcal/mol   energy change -13 ± 1 kcal/mol
2. C[SiH]1CCC=C1S; activation energy 47 ± 1 kcal/mol   energy change -40 ± 1 kcal/mol
3. C=C=CS.C=[SiH]C; activation energy 64 ± 1 kcal/mol   energy change 43 ± 1 kcal/mol
4. S[C]C1CC[SiH2]C1; activation energy 65 ± 2 kcal/mol   energy change 22 ± 1 kcal/mol


Fc1cc(Cl)n[nH]1
1. Fc1cc(Cl)[nH]n1; activation energy 48 ± 1 kcal/mol   energy change -2 ± 1 kcal/mol  ([1,5] hydrogen shift)
2. FC1C=C(Cl)N=N1; activation energy 57 ± 1 kcal/mol   energy change 29 ± 1 kcal/mol  ([1,5] hydrogen shift)


C[C@]1(CO)OC[C@@H]1Br
1. C=C(CO)C(Br)CO; activation energy 64 ± 1 kcal/mol   energy change -2 ± 1 kcal/mol
2. Br.CC1(CO)C=CO1; activation energy 67 ± 1 kcal/mol   energy change 25 ± 1 kcal/mol  (loss of hydrogen bromide)
3. C/C(=C\Br)CO.C=O; activation energy 67 ± 1 kcal/mol   energy change 17 ± 1 kcal/mol  (retro-[2+2] cycloaddition)
4. C=CBr.CC(=O)CO; activation energy 69 ± 1 kcal/mol   energy change 6 ± 1 kcal/mol  (retro-[2+2] cycloaddition)
5. C[C@]1(O)COC[C@@H]1Br; activation energy 78 ± 1 kcal/mol   energy change -15 ± 1 kcal/mol


ClCc1cc[nH]n1
1. ClCc1ccn[nH]1; activation energy 51 ± 1 kcal/mol   energy change 1 ± 1 kcal/mol  ([1,5] hydrogen shift)
2. ClCC1=CCN=N1; activation energy 55 ± 1 kcal/mol   energy change 27 ± 1 kcal/mol  ([1,5] hydrogen shift)
3. Cl/C=C1\C=CNN1; activation energy 82 ± 1 kcal/mol   energy change 34 ± 1 kcal/mol  ([1,3] hydrogen shift)


Nc1ccn[nH]1
1. Nc1cc[nH]n1; activation energy 46 ± 1 kcal/mol   energy change -3 ± 1 kcal/mol  ([1,5] hydrogen shift)
2. NC1C=CN=N1; activation energy 56 ± 1 kcal/mol   energy change 29 ± 1 kcal/mol  ([1,5] hydrogen shift)
3. [NH3+]c1cc[n-]n1; activation energy 56 ± 1 kcal/mol   energy change 40 ± 1 kcal/mol  ([1,3] hydrogen shift)
4. [NH-]C1=CC=N[NH2+]1; activation energy 75 ± 1 kcal/mol   energy change 41 ± 1 kcal/mol  ([1,3] hydrogen shift)
5. N=C=CC(=N)N; activation energy 84 ± 1 kcal/mol   energy change 15 ± 1 kcal/mol